Loss of ethanol: 4 computed examples (electronic energies, gas phase; products apart; closed-shell steps only; machine-learned potential, ±0.5 kcal/mol)

barrier, reaction energy in kcal/mol
CCOC(O)CCC#N → CCO.N#CCCC=O: 45.6, 15.1
CCOCCCC(C)(C)O → C=CCC(C)(C)O.CCO: 73.8, 15.5
CCOC[C@H]1O[C@H]1Cl → C=C1OC1Cl.CCO: 76.7, 24.2
N=C(N)CCO → CCO.N=C=N: 101.3, 25.1